Isomers by computed energy, kJ/mol (gas phase, electronic energies; best shapes found; ±2 kJ/mol)

isomer,energy
C/C=C(/C=S)OC,0
C/C=C(\C=S)OC,4
C=C/C(=C\S)OC,5
COC1=CCC1S,34
COC1(C=S)CC1,43

isomer,energy
O=C1OC[C@H]2S[C@@H]12,0
O=C=C1OCCS1,154
[O-]C1=C=[S+]CCO1,212
O=CC[S+]=C=C[O-],270

isomer,energy
C/P=C\NC(C)O,0
C/P=C/NC(C)O,9
C/P=C/OC(C)N,36
CP[C@H]1N[C@@H](C)O1,75

isomer,energy
C/C=C(/O)N(Cl)CF,0
C/C=C(\Cl)N(O)CF,46
CC/C(Cl)=[N+](\[O-])CF,57